Isomers by computed energy, kJ/mol (gas phase, no zero-point energy; best shapes found; ±3 kJ/mol)

| isomer | energy |
|---|---|
| C=C1C(=O)C(C(C)C)=C1N | 0 |
| C=CC(=N)C(=C=O)C(C)C | 22 |
| C=C=C(N)C(=C=O)C(C)C | 104 |
| C=C1C(=N)C1(C=O)C(C)C | 155 |
| C=C=C1NC(O)=C1C(C)C | 185 |
| C#CC1(N)C(O)=C1C(C)C | 274 |